[R]c1ccco1 with hydrogen chloride (addition): computed barriers against R (electronic energies, gas phase; relative to separate molecules; lowest routes found)

R = 4-(trifluoromethyl)phenyl: Cl.FC(F)(F)c1ccc(-c2ccco2)cc1 → FC(F)(F)c1ccc([C@H]2OC=C[C@@H]2Cl)cc1

barrier, kcal/mol
Cl.Clc1ccco1 → Cl[C@H]1C=CO[C@@H]1Cl: 38.9 ± 0.5
CC#Cc1ccco1.Cl → CC#C[C@H]1OC=C[C@@H]1Cl: 39.7 ± 0.6
CC(=O)Nc1ccco1.Cl → CC(=O)N[C@H]1OC=C[C@@H]1Cl: 32.6 ± 0.7
Cl.N#Cc1ccco1 → N#C[C@H]1OC=C[C@@H]1Cl: 43.0 ± 0.6
Cl.c1coc(-c2ccncc2)c1 → Cl[C@H]1C=CO[C@@H]1c1ccncc1: 40.4 ± 0.8
COC(=O)c1ccco1.Cl → COC(=O)[C@H]1OC=C[C@@H]1Cl: 38.8 ± 0.7
Cl.Fc1ccc(-c2ccco2)cc1 → Fc1ccc([C@H]2OC=C[C@@H]2Cl)cc1: 39.3 ± 0.9
Cl.FC(F)(F)c1ccc(-c2ccco2)cc1 → FC(F)(F)c1ccc([C@H]2OC=C[C@@H]2Cl)cc1: 40.8 ± 1.1
Cl.c1ccc(-c2ccco2)cc1 → Cl[C@H]1C=CO[C@@H]1c1ccccc1: 39.4 ± 0.8
CN(C)c1ccco1.Cl → CN(C)[C@H]1OC=C[C@@H]1Cl: 38.5 ± 0.7
Cl.Sc1ccco1 → S[C@H]1OC=C[C@@H]1Cl: 35.9 ± 0.5
Cl.c1coc(C2CO2)c1 → Cl[C@H]1C=CO[C@@H]1[C@@H]1CO1: 38.1 ± 0.6
Cl.[SiH3]c1ccco1 → [SiH3][C@H]1OC=C[C@@H]1Cl: 33.4 ± 0.5
Brc1ccco1.Cl → Cl[C@H]1C=CO[C@@H]1Br: 37.1 ± 0.5
Cl.N#CCc1ccco1 → N#CC[C@H]1OC=C[C@@H]1Cl: 35.8 ± 0.6
C[Si](C)(C)c1ccco1.Cl → C[Si](C)(C)[C@H]1OC=C[C@@H]1Cl: 29.2 ± 0.7
Cl.c1ccoc1 → ClC1C=COC1: 34.6 ± 0.4
CC(=O)c1ccco1.Cl → CC(=O)[C@H]1OC=C[C@@H]1Cl: 39.6 ± 0.6
CS(=O)c1ccco1.Cl → CS(=O)C1OC=CC1Cl: 38.3 ± 0.6